Hydrogen shift, calculated reaction energy (electronic energies, gas phase; closed-shell steps only; from a machine-learned potential)

(reaction energy; kcal/mol)
- CC1=CN=CNC1 → CC1=CNC=[NH+][CH-]1: 37.0 ± 0.5
- CC1=NOC(N)N1C → CC1[N-]OC(N)=[N+]1C: 38.2 ± 0.6
- C[C@@H]1CC[C@H]2OC[C@H]2O1 → C[C@@H]1CC[C@H]2[OH+]C[C-]2O1: 93.4 ± 0.4
- CC1=NN[SiH2]N1 → CC1=[NH+][SiH-]NN1: 34.3 ± 0.4
- C=CC1=C(F)NCN1 → C=C[C-]1[NH2+]CN=C1F: 22.4 ± 0.6
- FC1=CNCNC1=S → FC1=C([S-])[NH2+]CN=C1: 24.3 ± 0.6
- CC1=NOC(N)N1C → CC1=[N+](C)[C-](N)ON1: 57.2 ± 0.6
- FC1=CNCNC1=S → FC1=C[NH2+]CN=C1[S-]: 44.0 ± 0.6
- COC1OCN(N)C1=O → COC1=C([O-])[NH+](N)CO1: 50.0 ± 0.6
- CC1=C(F)SCO1 → CC1O[CH-][S+]=C1F: 41.6 ± 2.1